Calculated reaction energies (gas phase, no zero-point energy; products apart; from a machine-learned potential, ±2 kJ/mol)

N#COC(S)C=S

| product | reaction energy (kJ/mol) | kind |
|---|---|---|
| O=C=NS/C=C/S | -85 | [3,3] sigmatropic shift |
| N=C=O.S=CC=S | -65 | loss of isocyanic acid |
| N#CO[C@H]1S[C@H]1S | 1 |  |
| N=C=O.S=C=CS | -49 | loss of isocyanic acid |
| N#CO/C(S)=C/S | -6 | [1,3] hydrogen shift |